Loss of carbon monoxide, calculated reaction energy and barrier (gas phase, electronic energies; products apart; closed-shell steps only; ±0.6 kcal/mol)

(reaction energy, barrier; kcal/mol)
NCC(N)C#CC=O → C#CC(N)CN.[C-]#[O+]: 1, 86
C=C=C=C(C#N)C(=O)OC=O → C=C=C=C(C#N)C(=O)O.[C-]#[O+]: -1, 30
O=C1S[C@H]2C[C@@]2(Cl)S1 → S=CCC(=S)Cl.[C-]#[O+]: 20, 37
C[C@H]1CC=C[C@H]1C(=O)Br → C[C@H]1CC=C[C@H]1Br.[C-]#[O+]: 9, 57